Computed reactions and their energies (gas phase, electronic energies; relative to separate molecules; from a machine-learned potential, ±0.04 eV)

C/N=N\C1CO1.Cc1ccoc1O

| product | reaction energy (eV) | kind |
|---|---|---|
| CC1=C(O)OCC1N(C)/N=C1\CO1 | -0.49 | addition |